Computed reactant, transition state and product (electronic energies, gas phase; from a machine-learned potential, ±0.02 eV)

CSC(=O)CCl.C[S-] → CS.CS/C([O-])=C/Cl (hydrogen transfer between molecules)

Start (Å)
C 1.2 1.1 0.4
C 0.7 -0.0 1.3
O 1.4 -0.7 2.0
S -1.0 -0.3 0.9
C -1.3 -1.7 2.0
Cl 2.7 1.8 1.0
H 0.5 1.9 0.3
H 1.4 0.7 -0.7
H -0.3 -2.0 2.4
H -1.7 -2.5 1.4
H -1.9 -1.5 2.8
C -0.5 0.8 -2.7
S 1.2 0.0 -2.8
H -0.6 1.5 -3.6
H -0.6 1.4 -1.8
H -1.3 0.1 -2.8

Saddle point (Å), 0.27 eV above the start
C 1.1 1.0 0.4
C 0.7 -0.0 1.2
O 1.3 -0.8 1.9
S -1.1 -0.3 1.0
C -1.4 -1.7 2.1
Cl 2.8 1.6 0.8
H 0.4 1.9 0.3
H 1.3 0.5 -1.0
H -0.4 -2.0 2.4
H -1.9 -2.5 1.6
H -1.9 -1.4 3.0
C -0.3 0.8 -2.8
S 1.4 0.2 -2.5
H -0.4 1.6 -3.6
H -0.7 1.3 -1.9
H -1.0 0.0 -3.0

Product (Å), +0.10 eV from the start
C 1.1 1.1 0.9
C 0.7 -0.1 1.2
O 1.3 -1.1 1.7
S -1.1 -0.4 0.7
C -1.5 -1.7 1.9
Cl 2.8 1.6 1.2
H 0.4 1.9 0.7
H 1.6 0.7 -1.3
H -0.6 -2.2 2.1
H -2.2 -2.3 1.5
H -1.9 -1.2 2.8
C -0.3 0.9 -2.7
S 1.5 0.7 -2.6
H -0.6 0.9 -3.7
H -0.6 1.8 -2.2
H -0.8 0.0 -2.2

Changing bonds at start, saddle and product (Å; atoms numbered as listed): C1–H8 1.13, 1.50, 2.26; H8–S13 2.20, 1.56, 1.35


CCC1=CC([O-])(O)C=CC1=O → CCC1=CC(=O)C(O)C=C1[O-] ([1,2] shift of a group)

Start (Å)
O -2.3 0.3 1.6
C -1.4 0.6 0.8
C -1.2 2.0 0.4
C -0.2 2.3 -0.5
C 0.9 1.4 -0.9
O 2.1 1.8 -0.6
C 0.6 -0.0 -0.5
C -0.4 -0.4 0.4
C -0.6 -1.8 0.9
C 0.5 -2.8 0.5
H -1.9 2.7 0.7
H -0.1 3.4 -0.8
H 1.4 -0.7 -0.8
H -1.5 -2.2 0.6
H -0.6 -1.7 2.0
H 1.5 -2.4 0.8
H 0.3 -3.7 0.9
H 0.6 -2.9 -0.6
O 0.7 1.4 -2.4
H 1.6 1.7 -2.6

Saddle point (Å), 0.58 eV above the start
O 2.2 0.0 -1.5
C 1.2 0.5 -0.9
C 0.8 1.9 -1.0
C -0.3 2.4 -0.4
C -0.9 1.6 0.7
O -1.6 2.1 1.6
C -0.6 0.1 0.7
C 0.4 -0.4 -0.0
C 0.9 -1.8 0.0
C 0.1 -2.7 0.9
H 1.3 2.5 -1.8
H -0.5 3.4 -0.4
H -1.2 -0.5 1.4
H 0.9 -2.2 -1.0
H 1.9 -1.8 0.3
H -1.0 -2.7 0.6
H 0.4 -3.7 0.9
H 0.1 -2.4 2.0
O -2.0 1.7 -1.1
H -2.7 2.2 -0.6

Product (Å), -0.09 eV from the start
O 1.8 -0.3 -1.9
C 0.9 0.3 -1.2
C 0.5 1.6 -1.4
C -0.5 2.3 -0.5
C -1.3 1.3 0.4
O -2.4 1.7 0.8
C -0.7 0.0 0.7
C 0.3 -0.4 -0.1
C 0.9 -1.8 0.1
C 0.3 -2.6 1.3
H 0.9 2.2 -2.2
H 0.1 2.8 0.3
H -1.2 -0.6 1.5
H 0.9 -2.3 -0.8
H 2.0 -1.7 0.3
H -0.8 -2.8 1.1
H 0.8 -3.6 1.3
H 0.4 -2.1 2.2
O -1.3 3.2 -1.1
H -2.1 3.1 -0.5

Bond lengths, start to saddle to product (Å; atoms in order): C5–O19 1.48, 2.14, 2.39; C4–O19 2.38, 2.03, 1.42